Lowest calculated barriers found (gas phase, no zero-point energy; reactants and products apart; ±0.7 kcal/mol)

{
  "reactant": "C=CONF.N=C(S)/C=C/N",
  "reactions_kcal_mol": [
    {
      "product": "N=CC(CCONF)C(=N)S",
      "barrier": 34.9,
      "reaction_energy": -21.2,
      "type": "addition"
    },
    {
      "product": "C=C(ONF)C(N)/C=C(\\N)S",
      "barrier": 37.4,
      "reaction_energy": -15.4,
      "type": "addition"
    },
    {
      "product": "C[C@H](ONF)[C@H](C=N)C(=N)S",
      "barrier": 37.9,
      "reaction_energy": -24.0,
      "type": "addition"
    },
    {
      "product": "N/C=C/C(S)=N\\CCONF",
      "barrier": 49.3,
      "reaction_energy": -18.3,
      "type": "addition"
    }
  ]
}

* * *

{
  "reactant": "CC1=C(/C=C/O)C1S",
  "reactions_kcal_mol": [
    {
      "product": "CC(=C=CCO)C=S",
      "barrier": 33.4,
      "reaction_energy": -12.2
    },
    {
      "product": "C=C1C=C1/C=C/O.S",
      "barrier": 48.4,
      "reaction_energy": 27.5,
      "type": "loss of hydrogen sulfide"
    },
    {
      "product": "C=C1/C(=C\\CO)C1S",
      "barrier": 51.3,
      "reaction_energy": 10.2,
      "type": "[1,5] hydrogen shift"
    },
    {
      "product": "C/C=C(C=S)/C=C/O",
      "barrier": 53.8,
      "reaction_energy": -24.8
    },
    {
      "product": "C=CC(=C/S)/C=C/O",
      "barrier": 70.9,
      "reaction_energy": -24.3
    }
  ]
}